Computed barriers and reaction energies (gas phase, no zero-point energy; relative to separate molecules; products apart, ions in contact; closed-shell steps only; from a machine-learned potential)

NO/C(C#[C:1]O)=C/[CH2:2][SH:3]>>NOC(=C=[C:1](O)[SH:3])C=[CH2:2]
broken C2–S3; formed C1–S3
reaction energy -10 ± 1 kcal/mol, activation energy 32 ± 1 kcal/mol

NO/C(C#[C:1]O)=[CH:2]/C[SH:3]>>NOC(=C=[CH:1]O)[CH:2]1C[S:3]1
broken S3–H4; formed C1–H4, C2–S3
reaction energy -10 ± 1 kcal/mol, activation energy 36 ± 1 kcal/mol

NO/C(=C/C[SH:2])[C:1]#CO>>NOC1=CC[S:2][CH:1]1[C]O
broken S2–H3; formed C1–S2, C1–H3
reaction energy 0 ± 1 kcal/mol, activation energy 40 ± 1 kcal/mol

NO/C(C#[C:1]O)=[CH:2]/C[SH:3]>>NOC1=C=[C:1](O)[S:3]C[CH2:2]1
broken S3–H4; formed C1–S3, C2–H4
reaction energy -15 ± 1 kcal/mol, activation energy 40 ± 1 kcal/mol

NO/C(=C/CS)[C:1]#C[OH:2]>>NO/C(=C/CS)[CH:1]=C=[O:2]
broken O2–H3; formed C1–H3
reaction energy -33 ± 1 kcal/mol, activation energy 60 ± 1 kcal/mol

* * *

C/N=C\[B:1]1[CH2:2][CH2:3][O:4]1>>C/N=C\[B:1]=[O:4].[CH2:2]=[CH2:3]
broken B1–C2, C3–O4
reaction energy 4 ± 1 kcal/mol, activation energy 36 ± 1 kcal/mol

C/N=C\[B:1]1C[CH2:2]O1>>C/N=C\[BH-:1]1C[CH:2]=[O+]1
broken C2–H3; formed B1–H3
reaction energy 31 ± 1 kcal/mol, activation energy 62 ± 1 kcal/mol

C(=N/[CH3:1])/[B:2]1OC[CH2:3]1>>C1=N[CH2:1][B:2]1OC[CH3:3]
broken C1–H4, B2–C3; formed C1–B2, C3–H4
reaction energy 2 ± 1 kcal/mol, activation energy 64 ± 1 kcal/mol

* * *

CC1C(C=[O:2])=[CH:1]1.CP1NC1(F)[SH:3]>>C[C@H]1/C(=C/[OH:2])[C@@H:1]1[S:3][C@@]1(F)NP1C
broken S3–H4; formed C1–S3, O2–H4
reaction energy -34 ± 1 kcal/mol, activation energy 22 ± 1 kcal/mol

CC1C(C=O)=[CH:1]1.C[P:2]1N[C:3]1(F)[SH:4]>>C/[P:2]=[NH+]/[C:3](F)=[S:4].CC1/C(=C/[O-])[CH2:1]1
broken P2–C3, S4–H5; formed C1–H5
reaction energy -5 ± 2 kcal/mol, activation energy 33 ± 2 kcal/mol

CC1C=C1[CH:1]=[O:2].C[P:3]1N[C:4]1(F)S>>C[C@@H]1C=C1[C@@H:1]1[O:2][P:3](C)N[C@:4]1(F)S
broken P3–C4; formed C1–C4, O2–P3
reaction energy -51 ± 1 kcal/mol, activation energy 47 ± 1 kcal/mol

* * *

C[CH:2](C(Br)=[CH2:1])[CH:3](C)[CH3:4]>>C/[CH:2]=C(/Br)[CH3:1].C[CH:3]=[CH2:4]
broken C2–C3, C4–H5; formed C1–H5
reaction energy 24 ± 1 kcal/mol, activation energy 60 ± 1 kcal/mol

C=[C:1]([Br:2])[CH:3](C)C(C)C>>C=[C:1]=[C:3](C)C(C)C.[BrH:2]
broken C1–Br2, C3–H4; formed Br2–H4
reaction energy 30 ± 1 kcal/mol, activation energy 64 ± 1 kcal/mol

CC(C)C(C)[C:2](=[CH2:1])[Br:3]>>CC(C)C(C)[C:2]#[CH:1].[BrH:3]
broken C1–H4, C2–Br3; formed Br3–H4
reaction energy 32 ± 1 kcal/mol, activation energy 65 ± 1 kcal/mol

CC(C)C([C:2](Br)=[CH2:1])[CH3:3]>>CC(C)[C@H]1[C@@:2](Br)([CH3:1])[CH2:3]1
broken C3–H4; formed C1–H4, C2–C3
reaction energy 6 ± 1 kcal/mol, activation energy 83 ± 2 kcal/mol

CC(C(C)[CH3:3])[C:2](Br)=[CH2:1]>>C[C@H]1[C@H](C)[CH2:3][CH2:1][C@H:2]1Br
broken C3–H4; formed C1–C3, C2–H4
reaction energy -15 ± 1 kcal/mol, activation energy 113 ± 1 kcal/mol

* * *

COCCC(/C=C(/CCl)[OH:2])=[O:1]>>COCC/C(=C/C(CCl)=[O:2])[OH:1]
broken O2–H3; formed O1–H3
reaction energy 1 ± 1 kcal/mol, activation energy 7 ± 1 kcal/mol

C[O:3][CH2:2][CH2:1]C(=O)/C=C(\O)CCl>>C[OH:3].O=C(/C=C(\O)CCl)[CH:1]=[CH2:2]
broken C1–H4, C2–O3; formed O3–H4
reaction energy 17 ± 1 kcal/mol, activation energy 61 ± 1 kcal/mol

COC[CH2:1]C(/C=C(\O)CCl)=[O:2]>>COC/[CH:1]=C(/C=C(\O)CCl)[OH:2]
broken C1–H3; formed O2–H3
reaction energy 12 ± 1 kcal/mol, activation energy 71 ± 1 kcal/mol

COC[CH2:1]C(=[O:2])/[CH:3]=C(/CCl)[OH:4]>>COC/[CH:1]=C(\[OH:2])[CH2:3]C(CCl)=[O:4]
broken C1–H5, O4–H6; formed O2–H6, C3–H5
reaction energy 11 ± 1 kcal/mol, activation energy 78 ± 1 kcal/mol

ClC/C(=[CH:3]/[C:1](CC[O:5][CH3:6])=[O:2])[OH:4]>>ClCC([C@H:3]([C@@:1]1([OH:2])CC[O:5]1)[CH3:6])=[O:4]
broken O4–H7, O5–C6; formed C1–O5, O2–H7, C3–C6
reaction energy 4 ± 1 kcal/mol, activation energy 101 ± 1 kcal/mol

COCCC(=O)/C=[C:1](\[OH:2])[CH2:3]Cl>>COCCC(=O)C=[C:1]=[O:2].Cl[CH3:3]
broken C1–C3, O2–H4; formed C3–H4
reaction energy 24 ± 1 kcal/mol, activation energy 104 ± 1 kcal/mol

* * *

C/[C:4](Cl)=C/[NH:3][CH2:2][CH3:1]>>C[CH:4](Cl)C=[NH:3].[CH2:1]=[CH2:2]
broken C1–H5, C2–N3; formed C4–H5
reaction energy 22 ± 1 kcal/mol, activation energy 60 ± 1 kcal/mol

CCN/C=[C:1](/[CH3:2])[Cl:3]>>CCNC=[C:1]=[CH2:2].[ClH:3]
broken C1–Cl3, C2–H4; formed Cl3–H4
reaction energy 36 ± 1 kcal/mol, activation energy 66 ± 1 kcal/mol